Calculated relative energies of isomers, kcal/mol (gas phase, no zero-point energy; best shapes found)

| isomer | energy |
|---|---|
| CC1=CC1(F)C=O | 0.0 |
| CC1=C(F)[C@H]2O[C@@H]12 | 22.2 ± 0.5 |
| CC1=C2[C@H]1[C@@H]2OF | 116.7 ± 0.5 |

---

| isomer | energy |
|---|---|
| CC1(C)C(=N)CCC1CF | 0.0 |
| CC1(CCF)CCCC1=N | 1.0 ± 0.7 |
| C=CC(=N)C(C)(C)CCF | 19.1 ± 0.7 |

---

| isomer | energy |
|---|---|
| CC#CC(=S)N=O | 0.0 |
| C=C=CC(=S)N=O | 0.2 ± 2.1 |
| C=C=C=C(S)N=O | 10.8 ± 2.1 |
| C=C=C=C([S-])[NH+]=O | 19.9 ± 2.2 |

---

| isomer | energy |
|---|---|
| C/C(SC=S)=C(\N)Cl | 0.0 |
| CC(S)(C=S)C(=N)Cl | 0.3 ± 0.6 |
| C[C@]1(C=S)S[C@@]1(N)Cl | 2.4 ± 0.6 |
| C/C(=C\[S-])SC(=[NH2+])Cl | 21.2 ± 0.6 |

---

| isomer | energy |
|---|---|
| C[C@]1(CO)CCC[C@@H]1O | 0.0 |
| CCCC(C)(C=O)CO | 6.5 ± 0.4 |
| CC(CO)CCCC=O | 9.2 ± 0.4 |

---

| isomer | energy |
|---|---|
| CC[C@H]1[C@H](C)[SiH2][Si@@H]1C | 0.0 |
| CC/C=C(\C)[SiH](C)[SiH3] | 4.5 ± 0.6 |
| CC/C=C(\C)[SiH2][SiH2]C | 5.2 ± 0.6 |
| CCC[C@]1(C)[SiH2][Si@H]1C | 16.7 ± 0.6 |